Calculated relative energies of isomers, kcal/mol (electronic energies, gas phase; best shapes found; ±0.6 kcal/mol)

N[C@@]1(O)CO[Si@@H](S)S1  0
NC(=O)CO[SiH2]SS  15
NC1(O)CO[SiH2]SS1  21
N=C(O)CO[SiH2]SS  27
N/C(O)=C\O[SiH2]SS  40